Calculated reactions, lowest barriers found (gas phase, electronic energies; reactants and products apart; ±0.7 kcal/mol)

{"reactant": "N/C=C1/[C@@H]2C[C@H]12.NC1([SiH3])C=N1", "reactions_kcal_mol": [{"product": "N=C[C@]1(N2C[C@]2(N)[SiH3])[C@H]2C[C@H]21", "barrier": 29.5, "reaction_energy": -35.2, "type": "addition"}]}

{"reactant": "C#COCCS.O=C1C/C1=C/Cl", "reactions_kcal_mol": [{"product": "C=C(OCCS)C(Cl)C1=CC1=O", "barrier": 31.0, "reaction_energy": -55.5, "type": "addition"}]}

{"reactant": "OC1(Cl)N(P)NCC1(F)F", "reactions_kcal_mol": [{"product": "Cl.O=C1N(P)NCC1(F)F", "barrier": 14.9, "reaction_energy": -2.1, "type": "loss of hydrogen chloride"}, {"product": "O[C@]1(F)N(P)NC[C@]1(F)Cl", "barrier": 44.6, "reaction_energy": 0.6}, {"product": "OC1(Cl)N([PH-])[NH2+]CC1(F)F", "barrier": 47.5, "reaction_energy": 38.6, "type": "[1,3] hydrogen shift"}, {"product": "OC1(Cl)[N-]P[NH2+]CC1(F)F", "barrier": 50.7, "reaction_energy": -13.8}, {"product": "CC(F)(F)C(O)(Cl)[N+]([NH-])=P", "barrier": 77.0, "reaction_energy": 16.2}]}

{"reactant": "N=C/C(N)=C/Cl.OC1(CBr)CO1", "reactions_kcal_mol": [{"product": "N=C[C@](N)(CCl)O[C@@]1(CBr)CO1", "barrier": 40.8, "reaction_energy": -5.1, "type": "addition"}, {"product": "N=C[C@H](N)[C@@H](Cl)O[C@@]1(CBr)CO1", "barrier": 66.8, "reaction_energy": -4.1, "type": "addition"}]}